Calculated reactions, lowest barriers found (electronic energies, gas phase; products apart; closed-shell steps only; from a machine-learned potential)

reaction, barrier, reaction energy (kJ/mol)
C=C(O)C(N)[SiH2]C >> C[SiH2]C(N)C(C)=O  233 ± 2  -55 ± 2
C=C(O)C(N)[SiH2]C >> C=C(O)C[SiH](C)N  286 ± 2  -140 ± 2
C=C(O)C(N)[SiH2]C >> C[SiH2][C@H]1N[C@@]1(C)O  307 ± 2  32 ± 2
C=C(O)C(N)[SiH2]C >> C=C=C(N)[SiH2]C.O  328 ± 2  98 ± 2
C=C(O)C(N)[SiH2]C >> C#CC(N)[SiH2]C.O  346 ± 2  128 ± 2
C=C(O)C(N)[SiH2]C >> C=C=O.C[SiH2]CN  385 ± 2  78 ± 2
CCC/C(=N\C)C(C)CF >> C=C(C)/C(CCC)=N/C.F  262 ± 3  41 ± 3
CCC/C(=N\C)C(C)CF >> C=C.C=C(NC)C(C)CF  266 ± 3  116 ± 3
CCC/C(=N\C)C(C)CF >> CCC/C(NC)=C(\C)CF  268 ± 3  24 ± 3
CCC/C(=N\C)C(C)CF >> C=NC(=C)C(C)CF.CC  351 ± 9  97 ± 3
CCC/C(=N\C)C(C)CF >> CCC/C(CC(C)F)=N\C  363 ± 3  -13 ± 3
CCC/C(=N\C)C(C)CF >> C.C/N=C1\C[C@H](C)[C@H]1CF  429 ± 9  88 ± 3